Retro-[2+2] cycloaddition, calculated reaction energy and barrier (gas phase, electronic energies; products apart; closed-shell steps only)

(reaction energy, barrier; eV)
- CP(C)[C@@H]1NC(=O)[C@@H]1CC(=O)O → CP(C)/C=C\CC(=O)O.N=C=O: 0.40 ± 0.04, 2.16 ± 0.04
- CC(S)C1=NNC1 → C=N.CC(S)C#N: -0.73 ± 0.02, 1.73 ± 0.09
- CSC1CC(=O)N1 → C=CSC.N=C=O: 0.40 ± 0.02, 1.85 ± 0.02
- C=C(C)[C@@H]1NC(=O)[C@@H]1CC#N → C=C(C)/C=C\CC#N.N=C=O: 0.55 ± 0.03, 2.27 ± 0.03
- O=C1NC[C@@H]1[C@H]1CO1 → C=CC1CO1.N=C=O: 0.44 ± 0.02, 2.40 ± 0.02
- N[C@@H]1NC(=O)[C@@H]1C(F)(F)F → N/C=C\C(F)(F)F.N=C=O: 0.29 ± 0.03, 1.41 ± 0.03
- O=C1CC(c2ccc(F)cc2)N1 → C=C=O.N=Cc1ccc(F)cc1: 1.36 ± 0.04, 2.26 ± 0.04
- C=CC[C@@H]1C(=O)N[C@H]1CN → C=CC/C=C/CN.N=C=O: 0.56 ± 0.03, 2.36 ± 0.03
- COC(=O)[C@@H]1C(=O)N[C@@H]1C1CCC1 → COC(=O)/C=C\C1CCC1.N=C=O: 0.38 ± 0.04, 2.07 ± 0.04
- C#CC1NCN1C → C#CC=N.C=NC: 0.16 ± 0.02, 1.76 ± 0.09
- C#CC[C@@H]1NC(=O)[C@H]1c1ccc(Cl)cc1 → C#CC/C=C/c1ccc(Cl)cc1.N=C=O: 0.41 ± 0.05, 2.33 ± 0.05
- N#C[C@@H]1C(=O)N[C@H]1CCO → N#C/C=C/CCO.N=C=O: 0.37 ± 0.03, 2.20 ± 0.03
- O=C[C@@H]1C(=O)N[C@@H]1F → N=C=O.O=C/C=C\F: 0.46 ± 0.02, 2.25 ± 0.02
- NC[C@@H]1NC(=O)[C@H]1CO → N=C=O.NC/C=C/CO: 0.60 ± 0.03, 2.17 ± 0.03
- O=C1NCC1C(F)F → C=CC(F)F.N=C=O: 0.46 ± 0.02, 2.32 ± 0.02
- O=C1N[C@@H](C(F)(F)F)[C@@H]1Cl → FC(F)(F)/C=C/Cl.N=C=O: 0.37 ± 0.03, 2.53 ± 0.03